Isomers by computed energy, eV (gas phase, electronic energies; best shapes found; ±0.02 eV)

N=CCCC(Cl)Br < N[C@H]1CC[C@@]1(Cl)Br < N[C@H]1C[C@H](Cl)[C@@H]1Br
0.00, 0.10, 0.19